Calculated reaction path (gas phase, electronic energies; machine-learned potential, ±3 kJ/mol)

CONC(/C=C/O)=C/N → C=O.N=C(/C=C/O)CN (loss of formaldehyde)

Reactant (Å):
C -2.12 -0.71 -0.98
O -1.33 0.32 -1.56
N -0.77 1.19 -0.56
C 0.07 0.50 0.36
C 1.33 -0.01 -0.18
C 1.72 0.22 -1.44
O 2.87 -0.24 -2.00
C -0.27 0.45 1.66
N 0.56 0.10 2.72
H -1.53 -1.35 -0.34
H -2.51 -1.28 -1.82
H -2.95 -0.28 -0.41
H -1.56 1.59 -0.07
H 1.96 -0.61 0.47
H 1.13 0.79 -2.13
H 3.36 -0.74 -1.35
H -1.24 0.83 1.96
H 0.08 -0.37 3.47
H 1.39 -0.41 2.46

Transition state (Å), 98 kJ/mol above it:
C -2.29 -0.88 -0.39
O -2.18 0.02 -1.35
N -0.60 1.42 -0.77
C 0.12 0.69 0.05
C 1.36 0.07 -0.44
C 2.06 0.63 -1.43
O 3.19 0.12 -1.99
C -0.37 0.35 1.33
N 0.38 -0.26 2.29
H -1.46 -0.69 0.43
H -2.07 -1.92 -0.69
H -3.22 -0.82 0.20
H -1.41 1.82 -0.30
H 1.68 -0.88 -0.03
H 1.77 1.57 -1.87
H 3.37 -0.74 -1.61
H -1.26 0.85 1.69
H -0.08 -0.59 3.12
H 1.20 -0.76 2.02

Product (Å), at -105 kJ/mol:
C -3.57 -0.56 -1.13
O -3.32 0.51 -0.64
N -0.17 1.09 -1.02
C 0.31 0.36 -0.09
C 1.63 -0.26 -0.24
C 2.52 0.20 -1.13
O 3.76 -0.28 -1.36
C -0.39 0.05 1.21
N 0.36 0.62 2.33
H -0.51 -1.04 1.28
H -3.78 -0.67 -2.21
H -3.61 -1.47 -0.52
H -1.09 1.45 -0.76
H 1.90 -1.08 0.42
H 2.28 1.04 -1.77
H 3.91 -1.06 -0.80
H -1.39 0.49 1.20
H 0.00 0.27 3.21
H 1.33 0.34 2.28

Bond lengths, start to saddle to product (Å; atoms in order): C1–H10 1.09, 1.18, 3.93; O2–N3 1.43, 2.18, 3.22; C8–H10 2.97, 1.76, 1.10


C/C(N)=C1\N(C)C1(O)F → C[N-]/C(C(=O)F)=C(\C)[NH3+]

Reactant (Å):
C -0.61 -0.65 -1.98
C -1.01 -0.19 -0.62
N -2.37 0.14 -0.47
C -0.16 -0.18 0.40
N 1.20 -0.49 0.75
C 2.26 0.35 0.19
C 0.30 0.09 1.73
O 0.04 -0.63 2.85
F 0.55 1.39 2.07
H -1.25 -1.46 -2.31
H -0.69 0.16 -2.71
H 0.42 -1.00 -1.98
H -2.74 0.61 -1.28
H -2.56 0.68 0.36
H 2.56 -0.08 -0.76
H 1.93 1.38 0.04
H 3.11 0.33 0.87
H -0.89 -0.84 2.87

Transition state (Å), 111 kJ/mol above it:
C -0.79 -0.81 -1.88
C -0.89 -0.14 -0.56
N -2.19 -0.00 0.06
C 0.19 0.13 0.21
N 1.47 -0.38 0.12
C 2.58 0.55 0.24
C 0.09 0.30 1.62
O -0.79 -0.31 2.37
F 0.94 1.01 2.34
H -1.16 -1.84 -1.83
H -1.37 -0.28 -2.64
H 0.25 -0.85 -2.19
H -2.87 -0.56 -0.42
H -2.52 0.95 0.05
H 3.23 0.40 -0.62
H 2.29 1.60 0.27
H 3.17 0.33 1.13
H -1.55 -0.47 1.74

Product (Å), at +19 kJ/mol:
C -0.82 -0.34 -1.94
C -0.89 0.17 -0.54
N -2.17 -0.20 0.11
C 0.27 0.12 0.27
N 1.43 -0.21 -0.25
C 2.69 0.01 0.42
C 0.06 0.57 1.69
O -0.95 0.50 2.33
F 1.13 1.08 2.28
H -0.71 -1.43 -1.99
H -1.72 -0.06 -2.51
H 0.05 0.08 -2.44
H -2.38 -1.21 0.06
H -2.95 0.29 -0.32
H 3.47 -0.43 -0.20
H 2.92 1.08 0.54
H 2.75 -0.45 1.41
H -2.10 0.06 1.11

Changing bonds at start, saddle and product (Å; atoms numbered as listed): N5–C7 1.45, 2.15, 2.49; O8–H18 0.96, 0.99, 1.73; N3–H18 3.78, 1.86, 1.03


OC1COC1(F)F → F.O=CCO[C]F (loss of hydrogen fluoride)

Reactant (Å):
O 0.18 -0.64 1.75
C -0.46 -0.22 0.59
C -0.08 -0.80 -0.78
O 0.02 0.55 -1.32
C -0.03 1.10 -0.06
F -0.82 2.17 0.01
F 1.20 1.50 0.35
H 1.11 -0.40 1.68
H -1.53 -0.23 0.77
H -0.82 -1.39 -1.31
H 0.89 -1.29 -0.79

Transition state (Å), 218 kJ/mol above it:
O 0.16 -0.71 1.66
C -0.59 -0.46 0.68
C -0.14 -0.73 -0.79
O -0.29 0.67 -1.25
C -0.53 1.15 -0.09
F -0.61 2.43 -0.04
F 1.87 0.80 0.85
H 1.34 0.13 1.32
H -1.68 -0.59 0.80
H -0.78 -1.36 -1.39
H 0.91 -0.98 -0.85

Product (Å), at +155 kJ/mol:
O -0.16 -1.63 1.34
C -0.60 -0.58 0.91
C 0.09 0.20 -0.18
O -0.82 1.19 -0.68
C -0.45 2.42 -0.45
F -1.40 3.16 -0.98
F 1.93 -2.28 -0.13
H 1.24 -2.21 0.49
H -1.52 -0.14 1.32
H 0.38 -0.45 -1.00
H 0.98 0.69 0.23

Bond lengths, start to saddle to product (Å; atoms in order): O1–H8 0.96, 1.49, 1.73; C2–C5 1.53, 1.79, 3.30; C5–F7 1.36, 2.60, 5.28; F7–H8 2.32, 0.98, 0.93